Easiest reactions found, calculated (gas phase, no zero-point energy; reactants and products apart; closed-shell steps only; machine-learned potential)

C=C(O)[C@]1(N)CC[C@H]1C
* CC(=O)[C@]1(N)CC[C@H]1C, ΔE -9.6 ± 0.6 kcal/mol   Ea = 59.4 ± 0.6 kcal/mol
* C[C@@H]1CC[C@]12N[C@@]2(C)O, ΔE +11.1 ± 0.6 kcal/mol   Ea = 73.5 ± 0.6 kcal/mol

* * *

C1=CNOCC1
* C=CC=N.C=O, ΔE -7.0 ± 0.5 kcal/mol   Ea = 27.3 ± 0.5 kcal/mol
* C=C/C=C\NO, ΔE +9.1 ± 0.4 kcal/mol   Ea = 64.5 ± 2.1 kcal/mol

* * *

C/C=C1/CCCC1CC
* C=C.CCC1=CCCC1, ΔE +25.0 ± 0.4 kcal/mol   Ea = 59.5 ± 0.4 kcal/mol
* C=CC1=CCCC1.CC, ΔE +18.7 ± 0.4 kcal/mol   Ea = 77.8 ± 2.0 kcal/mol
* C=CC/C(=C/CC)CC, ΔE +17.7 ± 0.4 kcal/mol   Ea = 84.8 ± 2.0 kcal/mol

* * *

CPC1C=C1C.O[C@H]1C[C@@H]1Br
* CP[C@H]1C[C@@]1(C)O[C@H]1C[C@@H]1Br, ΔE -41.4 ± 0.8 kcal/mol   Ea = 43.6 ± 0.8 kcal/mol

* * *

C=CC(C)(C)ONC=O
* C=CC(C)(C)O/N=C/O, ΔE +4.8 ± 0.6 kcal/mol   Ea = 45.2 ± 0.6 kcal/mol
* CC=C(C)C.O=CN=O, ΔE +35.3 ± 2.1 kcal/mol   Ea = 51.0 ± 0.7 kcal/mol
* CC1(C)CCOC=NO1, ΔE -1.1 ± 0.6 kcal/mol   Ea = 55.1 ± 0.6 kcal/mol
* C=CC(C)(C)O.N=C=O, ΔE -34.6 ± 0.6 kcal/mol   Ea = 67.3 ± 2.1 kcal/mol
* CC1C(=O)NOC1(C)C, ΔE -24.6 ± 0.7 kcal/mol   Ea = 75.8 ± 0.7 kcal/mol

* * *

CPC(C)=S.FC1=NCCN1
* C=C(PC)SC1(F)NCCN1, ΔE -5.6 ± 0.8 kcal/mol   Ea = 19.4 ± 0.8 kcal/mol
* CPC(C)SN1CCN=C1F, ΔE -8.2 ± 0.8 kcal/mol   Ea = 39.9 ± 0.8 kcal/mol

* * *

C=c1nc(F)[nH]c1=C
* FC1=NC2=C(CC2)N1, ΔE +23.5 ± 0.6 kcal/mol   Ea = 54.5 ± 0.6 kcal/mol
* C=C1N=C(F)N=C1C, ΔE -5.8 ± 0.6 kcal/mol   Ea = 73.4 ± 0.6 kcal/mol
* C=C1C/C1=N/C(=N)F, ΔE +47.0 ± 0.6 kcal/mol   Ea = 74.5 ± 0.6 kcal/mol

* * *

COC(C)(SC)C(=O)CS
* C=S.CO/C(C)=C(/O)CS, ΔE +36.6 ± 0.7 kcal/mol   Ea = 44.0 ± 0.7 kcal/mol
* C=O.CS/C(C)=C(\O)CS, ΔE +21.6 ± 0.7 kcal/mol   Ea = 59.4 ± 0.7 kcal/mol
* C=C(SC)C(=O)CS.CO, ΔE +19.4 ± 0.7 kcal/mol   Ea = 66.0 ± 0.7 kcal/mol
* COC(C)(SC)C(=O)SC, ΔE -6.2 ± 0.7 kcal/mol   Ea = 83.5 ± 0.7 kcal/mol
* COC(C)(CC(=O)S)SC, ΔE -5.8 ± 0.7 kcal/mol   Ea = 87.1 ± 2.1 kcal/mol
* C=S.COC(C)(C=O)SC, ΔE +31.9 ± 0.7 kcal/mol   Ea = 117.5 ± 0.7 kcal/mol

* * *

CC(C=C=N)(CO)OCO
* C/C(=C/C#N)CO.OCO, ΔE -11.0 ± 0.7 kcal/mol   Ea = 45.7 ± 0.7 kcal/mol
* C/C(=C\C=N)CO.O=CO, ΔE -16.5 ± 0.7 kcal/mol   Ea = 46.3 ± 0.7 kcal/mol
* C=O.CC(O)(C=C=N)CO, ΔE +14.4 ± 0.7 kcal/mol   Ea = 49.7 ± 0.7 kcal/mol
* C/C(=C\C(=N)O)CO.C=O, ΔE -4.1 ± 0.7 kcal/mol   Ea = 54.3 ± 0.7 kcal/mol
* CC1(OCO)COC(=N)C1, ΔE -29.6 ± 0.7 kcal/mol   Ea = 57.3 ± 0.7 kcal/mol
* C#CN.C/C(=C\O)OCO, ΔE +39.4 ± 0.7 kcal/mol   Ea = 70.9 ± 0.7 kcal/mol

* * *

O=C1CCBO1.P[C@H]1C[C@]12CO2
* B1CC[C@H](OP[C@H]2C[C@]23CO3)O1, ΔE -12.3 ± 0.8 kcal/mol   Ea = 63.4 ± 0.8 kcal/mol
* B1CC[C@@H](OP[C@H]2C[C@]23CO3)O1, ΔE -11.9 ± 0.8 kcal/mol   Ea = 72.9 ± 0.8 kcal/mol

* * *

CC[C@H]1[C@H](C)[C@@](N)(O)[C@H]1N
* CC[C@H]1[C@H](C)C(=O)[C@H]1N.N, ΔE +11.2 ± 0.7 kcal/mol   Ea = 43.1 ± 0.7 kcal/mol
* CC[C@H]1C(C)=C(N)[C@H]1N.O, ΔE +19.9 ± 0.7 kcal/mol   Ea = 58.7 ± 0.7 kcal/mol
* CC[C@H]1[C@H](C)C(=N)[C@H]1N.O, ΔE +16.4 ± 0.7 kcal/mol   Ea = 62.5 ± 0.7 kcal/mol
* CC[C@H](CN)[C@H](C)C(=N)O, ΔE -9.1 ± 0.7 kcal/mol   Ea = 68.8 ± 2.1 kcal/mol
* CCC(CC)C(N)C(=N)O, ΔE -11.2 ± 0.7 kcal/mol   Ea = 88.3 ± 0.7 kcal/mol

* * *

C=C/C(=C\F)C(C)F
* C[C@H](F)C1=CC[C@H]1F, ΔE +7.0 ± 0.6 kcal/mol   Ea = 53.6 ± 0.6 kcal/mol
* C=CC(C=C)=CF.F, ΔE +14.8 ± 0.6 kcal/mol   Ea = 60.4 ± 0.6 kcal/mol